Loss of methanol, calculated (gas phase, electronic energies; products apart; closed-shell steps only; ±0.03 eV)

reaction energy in eV
C/C=C(/S)OC | CC=C=S.CO | 0.81
C=C(N)C(O)(F)OC | C=C(N)C(=O)F.CO | 0.27
COC(N)(NO)C(C)=O | CC(=O)C(=N)NO.CO | 0.49
COC(N)(NO)C(C)=O | CC(=O)/C(N)=N\O.CO | 0.26
COC1CCCNN1 | C1=NNCCC1.CO | 0.38
COCC(N)C=O | C=C(N)C=O.CO | 0.25
COCC=C=CB(O)O | C=CC#CB(O)O.CO | 0.54
COCC=C=CCl | C=CC#CCl.CO | 0.84
C=CC1(OC)CCNC1 | C=C=C1CCNC1.CO | 1.18
C#CC/C(Cl)=C(\C)COC | C#C/C=C(/Cl)C(=C)C.CO | 0.50
CC(CF)NCOCO | CC(CF)NC=O.CO | -0.24
N#CCC(N)CO | CO.N#CCC=N | 1.10